Calculated reaction energies (electronic energies, gas phase; relative to separate molecules; from a machine-learned potential, ±0.8 kcal/mol)

reaction, reaction energy (kcal/mol)
C/C=C(/O)PC.C=C1CC1(C)S >> CPC(=O)[C@@H](C)C[C@H]1C[C@@]1(C)S  -46.9
C/C=C(/O)PC.C=C1CC1(C)S >> C/P=C(\O)[C@@H](C)C[C@H]1C[C@]1(C)S  -38.7
C/C=C(/O)PC.C=C1CC1(C)S >> CPC(=O)[C@@H](C)[C@]1(C)C[C@]1(C)S  -47.3